Lowest calculated barriers found (gas phase, electronic energies; products apart; closed-shell steps only; machine-learned potential)

product, barrier, reaction energy (kcal/mol)

**CCCP(F)OC(C)C**
C=CC.CCCP(O)F	63.5 ± 0.6	17.9 ± 0.6
CC(C)=O.CCCPF	67.5 ± 0.6	32.1 ± 0.6

**N[C@H]1CC[C@@]1(P)CO**
CCC(P)(C=N)CO	65.8 ± 2.1	-8.5 ± 0.6
N.OCC1(P)C=CC1	70.3 ± 0.6	21.4 ± 0.6
CCC(N)C(=P)CO	74.0 ± 0.6	-3.8 ± 0.6
C=C.N/C=C(/P)CO	76.6 ± 0.6	17.8 ± 0.6
N=CCCC(P)CO	85.3 ± 0.6	-5.4 ± 0.6
N[C@H]1CCC[C@]1(O)P	88.4 ± 0.6	-22.7 ± 0.6

**OC(CSS)OC#CF**
O=C=CF.O=CCSS	22.9 ± 0.6	-22.6 ± 0.6
O/C=C/SS.O=C=CF	30.9 ± 0.6	-15.9 ± 0.6
O/C=C\SS.O=C=CF	32.5 ± 0.6	-18.5 ± 0.7